Calculated reactions, lowest barriers found (gas phase, no zero-point energy; products apart; from a machine-learned potential)

From C=CC(OC#N)C(F)F

| product | barrier (kcal/mol) | reaction energy (kcal/mol) |
|---|---|---|
| O=C=NC/C=C/C(F)F | 19 ± 1 | -28 ± 1 |
| C=CC=C(F)F.N=C=O | 43 ± 1 | -11 ± 1 |
| C=C=CC(F)F.N=C=O | 46 ± 1 | 0 ± 1 |
| N#COC/C=C/C(F)F | 50 ± 1 | -1 ± 1 |
| C=CC(N=C=O)C(F)F | 57 ± 2 | -28 ± 1 |

From C=CC(OC#N)[Si](C)(C)C

| product | barrier (kcal/mol) | reaction energy (kcal/mol) |
|---|---|---|
| C[Si](C)(C)/C=C\CN=C=O | 17 ± 1 | -26 ± 1 |
| C/C=C/OC#N.C=[Si](C)C | 62 ± 1 | 50 ± 1 |
| C#N.C=CC(=O)[Si](C)(C)C | 70 ± 2 | 3 ± 1 |
| C[Si](C)(C)C1C=CC(=N)O1 | 83 ± 1 | -26 ± 1 |
| C[Si]1(C)CCCC1OC#N | 99 ± 1 | -14 ± 1 |

From C=CC(OC#N)c1ccc(C(F)(F)F)cc1

| product | barrier (kcal/mol) | reaction energy (kcal/mol) |
|---|---|---|
| O=C=NC/C=C/c1ccc(C(F)(F)F)cc1 | 15 ± 1 | -28 ± 1 |
| C=C/C=C1/C=CC(C(F)(F)F)=CC1N=C=O | 28 ± 1 | -1 ± 1 |

From C=CC(OC)OC#N

| product | barrier (kcal/mol) | reaction energy (kcal/mol) |
|---|---|---|
| CO/C=C\CN=C=O | 14 ± 1 | -22 ± 1 |
| C=C=COC.N=C=O | 37 ± 1 | 9 ± 1 |
| C/C=C\OC#N.C=O | 55 ± 1 | 15 ± 1 |
| C=CC=O.CN=C=O | 65 ± 1 | -18 ± 1 |

From C=CC(C)OC#N

| product | barrier (kcal/mol) | reaction energy (kcal/mol) |
|---|---|---|
| C/C=C/CN=C=O | 18 ± 1 | -23 ± 1 |
| C=CC=C.N=C=O | 30 ± 1 | -8 ± 1 |
| C=C=CC.N=C=O | 45 ± 1 | 5 ± 1 |
| C[C@@H]1C[C@H]1N=C=O | 48 ± 1 | -17 ± 1 |

From C=CC(OC#N)OC(C)=O

| product | barrier (kcal/mol) | reaction energy (kcal/mol) |
|---|---|---|
| C=CC=O.CC(=O)N=C=O | 26 ± 1 | -9 ± 1 |
| C=C=COC(C)=O.N=C=O | 43 ± 1 | 8 ± 1 |
| C=C1O[C@@H](OC#N)[C@@H](C)O1 | 66 ± 1 | 11 ± 1 |
| C=C=COC#N.CC(=O)O | 66 ± 1 | 32 ± 1 |
| CC(=O)OC/C=C/OC#N | 69 ± 1 | 2 ± 1 |
| C=CC(OC#N)OC(=C)O | 77 ± 1 | 27 ± 1 |